Calculated reactions, lowest barriers found (gas phase, electronic energies; reactants and products apart; from a machine-learned potential)

**Br.O=C(O)Cc1ccc(F)cc1**
  O=C(O)C[C@@H]1C=C[C@@](F)(Br)C=C1   activation energy 38.1 ± 0.9 kcal/mol, energy change 13.2 ± 0.9 kcal/mol
  O=C(O)CC1=CC=C(F)CC1Br   activation energy 40.0 ± 0.9 kcal/mol, energy change 8.4 ± 0.9 kcal/mol
  O=C(O)CC1(Br)C=CC(F)=CC1   activation energy 42.0 ± 0.9 kcal/mol, energy change 13.0 ± 0.9 kcal/mol
  O=C(O)C[C@H]1C=CC(F)=C[C@@H]1Br   activation energy 42.8 ± 0.9 kcal/mol, energy change 11.8 ± 0.9 kcal/mol
  O=C(O)CC1=CC=C(F)C(Br)C1   activation energy 43.1 ± 0.9 kcal/mol, energy change 10.5 ± 0.9 kcal/mol
  O=C(O)CC1=CCC(F)(Br)C=C1   activation energy 44.2 ± 0.9 kcal/mol, energy change 11.6 ± 0.9 kcal/mol
  O=C(O)CC1=CCC(F)=CC1Br   activation energy 68.4 ± 1.0 kcal/mol, energy change 9.0 ± 0.9 kcal/mol

---

**O=C(O)CCCO.c1ccoc1**
  O=C(CCCO)OC1CC=CO1   activation energy 39.5 ± 0.5 kcal/mol, energy change -2.0 ± 0.5 kcal/mol
  O=C(CCCO)OC1C=COC1   activation energy 41.5 ± 0.5 kcal/mol, energy change 1.7 ± 0.5 kcal/mol
  O=C(O)CCCOC1CC=CO1   activation energy 56.4 ± 0.5 kcal/mol, energy change -4.8 ± 0.5 kcal/mol
  O.O=C(CCCO)c1ccoc1   activation energy 74.0 ± 0.5 kcal/mol, energy change 6.1 ± 0.5 kcal/mol

---

**CC(=O)O.c1ccoc1**
  CC(=O)OC1CC=CO1   activation energy 38.3 ± 0.4 kcal/mol, energy change -1.6 ± 0.4 kcal/mol
  CC(=O)OC1C=COC1   activation energy 40.1 ± 0.4 kcal/mol, energy change 1.9 ± 0.4 kcal/mol
  CC(=O)OC1C=CCO1   activation energy 47.5 ± 0.4 kcal/mol, energy change 1.3 ± 0.4 kcal/mol
  C=C(O)OC1C=COC1   activation energy 55.3 ± 0.4 kcal/mol, energy change 28.3 ± 0.4 kcal/mol
  O=C(O)CC1C=CCO1   activation energy 59.5 ± 0.4 kcal/mol, energy change -2.8 ± 0.4 kcal/mol

---

**C#[N+][O-].Cc1ccc(CC(=O)O)cc1**
  Cc1ccc(CC(=O)O/N=C\O)cc1   activation energy 39.9 ± 1.0 kcal/mol, energy change -28.6 ± 1.0 kcal/mol

---

**C=CCC(=O)O.P**
  CC(P)CC(=O)O   activation energy 47.5 ± 2.1 kcal/mol, energy change -26.2 ± 0.5 kcal/mol
  O=C(O)CCCP   activation energy 47.7 ± 0.5 kcal/mol, energy change -25.8 ± 0.5 kcal/mol
  C=CCC(O)(O)P   activation energy 55.9 ± 0.5 kcal/mol, energy change 2.9 ± 0.5 kcal/mol
  C=CCC(O)OP   activation energy 67.6 ± 0.5 kcal/mol, energy change -1.7 ± 0.5 kcal/mol

---

**NCSCS.O=C(CO)CF**
  OCC(O)(CF)NCSCS   activation energy 29.2 ± 0.8 kcal/mol, energy change -8.4 ± 0.8 kcal/mol
  NCSCSC(O)(CO)CF   activation energy 39.2 ± 0.8 kcal/mol, energy change -12.5 ± 0.8 kcal/mol
  CF.NCSCSC(=O)CO   activation energy 78.4 ± 0.8 kcal/mol, energy change -6.3 ± 0.8 kcal/mol

---

**C=C(N)SC(O)(Cl)CCl**
  CC(N)=S.O=C(Cl)CCl   activation energy 17.7 ± 0.6 kcal/mol, energy change -8.2 ± 0.6 kcal/mol
  C=C(N)SC(=O)CCl.Cl   activation energy 24.2 ± 0.6 kcal/mol, energy change 3.6 ± 0.6 kcal/mol
  C=C(N)S.O=C(Cl)CCl   activation energy 47.5 ± 0.6 kcal/mol, energy change 8.6 ± 0.6 kcal/mol
  NC(=S)CC(O)(Cl)CCl   activation energy 69.5 ± 2.1 kcal/mol, energy change -19.1 ± 0.6 kcal/mol

---

**CP(C)CC(=O)O.Nc1ccccc1**
  CP(C)CC(O)(O)C1C=CC=CC1=N   activation energy 40.5 ± 1.0 kcal/mol, energy change 23.7 ± 1.0 kcal/mol